Calculated reactions (electronic energies, gas phase; products apart; closed-shell steps only; ±0.5 kcal/mol)

C=CC[C:1](C)([OH:2])[NH2:3] → C=CC[C:1](C)=[O:2].[NH3:3] (loss of ammonia): broken C1-N3, O2-H4; formed N3-H4; Ea = 40.4 kcal/mol; reaction energy 8.8 kcal/mol

C[C:1](N)([OH:2])[CH2:3]C=[CH2:4] → C(=[CH2:3])[CH3:4].C[C:1](N)=[O:2] (loss of propene): broken C1-C3, O2-H5; formed C4-H5; Ea = 44.1 kcal/mol; reaction energy -1.4 kcal/mol

C[C:1](O)([NH2:2])[CH2:3]C=[CH2:4] → C(=[CH2:3])[CH3:4].C[C:1](O)=[NH:2] (loss of propene): broken C1-C3, N2-H5; formed C4-H5; Ea = 52.8 kcal/mol; reaction energy 9.2 kcal/mol

C=C[CH2:3][C:1](C)(N)[OH:2] → C=C/[CH:3]=[C:1](/C)N.[OH2:2] (loss of water): broken C1-O2, C3-H4; formed O2-H4; Ea = 55.3 kcal/mol; reaction energy 10.7 kcal/mol

C=CC[C:1](C)([OH:2])[NH2:3] → C=CC[C:1](C)=[NH:3].[OH2:2] (loss of water): broken C1-O2, N3-H4; formed O2-H4; Ea = 56.1 kcal/mol; reaction energy 12.8 kcal/mol

C=CC[C:1](O)([NH2:2])[CH3:3] → C=CC[C:1](O)=[NH:2].[CH4:3] (loss of methane): broken C1-C3, N2-H4; formed C3-H4; Ea = 98.2 kcal/mol; reaction energy 7.6 kcal/mol

* * *

CC[CH2:4][CH:3](Cl)[O:2]C#[CH:1] → C(=[CH2:1])=[O:2].CC/[CH:4]=[CH:3]/Cl (loss of ketene): broken O2-C3, C4-H5; formed C1-H5; Ea = 34.9 kcal/mol; reaction energy -15.7 kcal/mol

C#CO[CH:1]([Cl:2])[CH2:3]CC → C#CO/[CH:1]=[CH:3]/CC.[ClH:2] (loss of hydrogen chloride): broken C1-Cl2, C3-H4; formed Cl2-H4; Ea = 53.6 kcal/mol; reaction energy 19.1 kcal/mol

C#[C:1][O:2][CH:3](CCC)[Cl:4] → C#[C:1][Cl:4].CCC[CH:3]=[O:2] (fragmentation): broken C1-O2, C3-Cl4; formed C1-Cl4; Ea = 61.1 kcal/mol; reaction energy 8.0 kcal/mol

C#CO[CH:1]([Cl:2])[CH2:3][CH2:4]C → C#CO[CH:1]([CH2:3][Cl:2])[CH2:4]C (rearrangement): broken C1-Cl2, C3-C4; formed C1-C4, Cl2-C3; Ea = 81.1 kcal/mol; reaction energy -0.8 kcal/mol

* * *

C[C@@H]1[C@H:2]([CH2:1]C)[C@H:3]1N → CC(/[CH:2]=[CH:1]/C)[CH2:3]N (rearrangement): broken C1-H4, C2-C3; formed C3-H4; Ea = 63.7 kcal/mol; reaction energy -6.9 kcal/mol

CC[C@H:1]1[C@@H:2](C)[C@@H:3]1N → CC[C:1]([CH2:2]C)=[CH:3]N (rearrangement): broken C1-H4, C2-C3; formed C2-H4; Ea = 73.6 kcal/mol; reaction energy -10.1 kcal/mol

CC[C@H:1]1[C@@H](C)[C@@H]1[NH2:2] → CC[C-:1]1[C@@H](C)[C@@H]1[NH3+:2] ([1,3] hydrogen shift): broken C1-H3; formed N2-H3; Ea = 75.0 kcal/mol; reaction energy 73.7 kcal/mol